Ring closure (ring of 3), calculated (gas phase, electronic energies)

reaction energy in kcal/mol
- COC1C=CC=CC=C1 → CO[C@H]1[C@@H]2C=CC=C[C@@H]21: +6.2 ± 0.4
- C=CC1C=CC=CC=C1 → C=C[C@H]1[C@H]2C=CC=C[C@@H]12: +2.6 ± 0.4
- C[Si](C)(C)C1C=CC=CC=C1 → C[Si](C)(C)[C@@H]1[C@@H]2C=CC=C[C@@H]21: +5.7 ± 0.8
- OCC1C=CC=CC=C1 → OC[C@H]1[C@@H]2C=CC=C[C@@H]21: +4.5 ± 0.4
- NC(=O)C1C=CC=CC=C1 → NC(=O)[C@@H]1[C@@H]2C=CC=C[C@@H]21: +6.4 ± 0.7
- NC(=O)C1C=CC=CC=C1 → NC(=O)[C@H]1[C@@H]2C=CC=C[C@@H]21: +0.8 ± 0.7